Lowest calculated barriers found (electronic energies, gas phase; reactants and products apart; closed-shell steps only; machine-learned potential)

{
  "reactant": "OCCc1cc(C2CCC2)on1",
  "reactions_kcal_mol": [
    {
      "product": "C=O.Cc1cc(C2CCC2)on1",
      "barrier": 95.2,
      "reaction_energy": 20.6,
      "error": 0.8,
      "type": "loss of formaldehyde"
    },
    {
      "product": "OCC/C(C=C=C1CCC1)=N/O",
      "barrier": 104.6,
      "reaction_energy": 45.7,
      "error": 0.9
    }
  ]
}
{
  "reactant": "NC(=O)COc1ccccc1",
  "reactions_kcal_mol": [
    {
      "product": "N=C(O)COc1ccccc1",
      "barrier": 47.7,
      "reaction_energy": 12.2,
      "error": 0.8,
      "type": "[1,3] hydrogen shift"
    },
    {
      "product": "COc1ccccc1.N=C=O",
      "barrier": 91.7,
      "reaction_energy": 17.7,
      "error": 0.8,
      "type": "loss of isocyanic acid"
    },
    {
      "product": "O=C1CO[C@@H]2C=CC=C[C@H]2N1",
      "barrier": 97.4,
      "reaction_energy": 26.0,
      "error": 0.8
    }
  ]
}
{
  "reactant": "C[Si](C)(C)c1cc([Si](C)(C)C)on1",
  "reactions_kcal_mol": [
    {
      "product": "CC(/C=C(\\N=O)[Si](C)(C)C)=[Si](C)C",
      "barrier": 118.2,
      "reaction_energy": 70.5,
      "error": 1.0
    }
  ]
}
{
  "reactant": "CP(C)c1cc(C(F)F)no1",
  "reactions_kcal_mol": [
    {
      "product": "CP(C)C(=O)C1N=C1C(F)F",
      "barrier": 58.0,
      "reaction_energy": 20.9,
      "error": 2.3,
      "type": "[1,3] shift of a group"
    },
    {
      "product": "CP(C)C(=O)/C=C1\\NC1(F)F",
      "barrier": 81.3,
      "reaction_energy": 19.5,
      "error": 0.8
    },
    {
      "product": "C=PC.FC(F)c1ccon1",
      "barrier": 95.1,
      "reaction_energy": 33.3,
      "error": 0.8
    }
  ]
}
{
  "reactant": "O=C(O)Cc1ccno1",
  "reactions_kcal_mol": [
    {
      "product": "C=C1CC=NO1.O=C=O",
      "barrier": 46.2,
      "reaction_energy": 13.1,
      "error": 0.6,
      "type": "loss of carbon dioxide"
    },
    {
      "product": "N=C=CC(=O)CC(=O)O",
      "barrier": 60.1,
      "reaction_energy": -5.9,
      "error": 0.6
    },
    {
      "product": "OC(O)=Cc1ccno1",
      "barrier": 68.0,
      "reaction_energy": 18.7,
      "error": 0.6,
      "type": "[1,3] hydrogen shift"
    },
    {
      "product": "Cc1ccno1.O=C=O",
      "barrier": 74.0,
      "reaction_energy": -9.0,
      "error": 0.6,
      "type": "loss of carbon dioxide"
    }
  ]
}
{
  "reactant": "C1=C2CSCC(CO1)S2",
  "reactions_kcal_mol": [
    {
      "product": "C=CCSCC(=S)C=O",
      "barrier": 29.6,
      "reaction_energy": -0.3,
      "error": 0.7
    },
    {
      "product": "C=C1COCC(C=S)S1",
      "barrier": 40.3,
      "reaction_energy": -0.4,
      "error": 0.7
    },
    {
      "product": "S/C1=C\\O/C=C\\CSC1",
      "barrier": 62.0,
      "reaction_energy": 12.6,
      "error": 2.2
    }
  ]
}
{
  "reactant": "C=C(O)C(C)(C)C#N",
  "reactions_kcal_mol": [
    {
      "product": "C=C=O.CC(C)=C=N",
      "barrier": 55.3,
      "reaction_energy": 41.2,
      "error": 0.6,
      "type": "loss of ketene"
    },
    {
      "product": "CC(=O)C(C)(C)C#N",
      "barrier": 59.2,
      "reaction_energy": -12.2,
      "error": 0.6,
      "type": "[1,3] hydrogen shift"
    },
    {
      "product": "C#CC(C)(C)C#N.O",
      "barrier": 81.7,
      "reaction_energy": 31.7,
      "error": 0.6,
      "type": "loss of water"
    },
    {
      "product": "C=C=O.CC(C)C#N",
      "barrier": 93.0,
      "reaction_energy": 14.4,
      "error": 0.6,
      "type": "loss of ketene"
    },
    {
      "product": "CC1(C)C(=N)C=C1O",
      "barrier": 102.0,
      "reaction_energy": 16.5,
      "error": 0.6
    }
  ]
}
{
  "reactant": "C=C(F)/C(C)=C(/C)NO",
  "reactions_kcal_mol": [
    {
      "product": "CC(=N\\O)/C(C)=C(\\C)F",
      "barrier": 20.2,
      "reaction_energy": -15.9,
      "error": 0.6,
      "type": "[1,5] hydrogen shift"
    }
  ]
}
{
  "reactant": "O=Cc1ccno1",
  "reactions_kcal_mol": [
    {
      "product": "N=C=CC(=O)C=O",
      "barrier": 60.4,
      "reaction_energy": -2.8,
      "error": 0.5
    }
  ]
}
{
  "reactant": "C[C@@]12CS[C@@H]1N2.NSN1C=CC1",
  "reactions_kcal_mol": [
    {
      "product": "C[C@@]12CS[C@@H]1N2[C@@H]1CCN1SN",
      "barrier": 48.2,
      "reaction_energy": -31.3,
      "error": 0.8,
      "type": "addition"
    }
  ]
}
{
  "reactant": "CS(=O)(=O)c1ccno1",
  "reactions_kcal_mol": [
    {
      "product": "CS(=O)(=O)C(=O)C=C=N",
      "barrier": 55.7,
      "reaction_energy": -8.7,
      "error": 0.7
    },
    {
      "product": "C=S(=O)(O)c1ccno1",
      "barrier": 63.8,
      "reaction_energy": 46.1,
      "error": 0.6,
      "type": "[1,3] hydrogen shift"
    },
    {
      "product": "O=S1(=O)CC12CC=NO2",
      "barrier": 90.6,
      "reaction_energy": 36.4,
      "error": 0.7
    }
  ]
}
{
  "reactant": "FC(F)(F)Oc1cc(C(F)(F)F)no1",
  "reactions_kcal_mol": [
    {
      "product": "O=C(OC(F)(F)F)C1N=C1C(F)(F)F",
      "barrier": 45.5,
      "reaction_energy": 2.3,
      "error": 2.2,
      "type": "[1,3] shift of a group"
    },
    {
      "product": "O=C=C/C(=N\\OC(F)(F)F)C(F)(F)F",
      "barrier": 86.2,
      "reaction_energy": 13.3,
      "error": 1.0
    }
  ]
}